Isomers, calculated energies in eV (gas phase, electronic energies; best shapes found; ±0.03 eV)

isomer,energy
CO/C=C1\CCC=C1S,0.00
C/C(C=O)=C(\S)C1CC1,0.16
CO/C=C/C(=S)C1CC1,0.71
COC=C=C(S)C1CC1,1.73

isomer,energy
CC1=CC2([BH2-]C2)OC1=[OH+],0.00
B/C(C=C)=C(\C)C(=O)O,0.04
BC1=C(C)C(O)OC1=C,0.18
B[C@]12C[C@H]1OC(O)=C2C,0.89
B=C1C(C)=C(O)OC1C,1.30
B[C@]1(C(C)=C=O)C[C@H]1O,1.38

isomer,energy
CCOP(F)C(Br)C(C)(C)F,0.00
CCOP(F)[C@H](C)[C@@](C)(F)Br,0.02
CCOP(F)C(C)(C)C(F)Br,0.10
CCOP(Br)C(F)C(C)(C)F,0.56

isomer,energy
C=C/C(=N/S)OC,0.00
C=C/C(=[NH+]\[S-])OC,0.20
C=C=C(NS)OC,1.08

isomer,energy
O=C=NCNC1=NOC1=O,0.00
O=C=NCNC(=C=O)N=O,0.91
O=C1OC2=NCNON=C12,1.96
O=NC12NCN=C1OC2=O,2.06

isomer,energy
CC=C=CC(=O)Cl,0.00
C/C=C/C(Cl)=C=O,0.22
CCC#CC(=O)Cl,0.25
C=CC#CC(O)Cl,1.03
CC=C=C=C(O)Cl,1.30
OC(Cl)=C=C1CC1,1.85